Computed reactant, transition state and product (electronic energies, gas phase; from a machine-learned potential, ±0.6 kcal/mol)

C=NNC(CC)=C(C)C → C#N.CCC(=N)C(C)C (loss of hydrogen cyanide)

Reactant (Å):
C 0.4 0.9 -2.6
N 0.9 1.6 -1.7
N 0.6 1.5 -0.4
C 0.2 0.2 0.1
C 1.4 -0.7 0.6
C 2.0 -0.2 1.9
C -1.1 -0.2 0.1
C -2.1 0.8 -0.4
C -1.6 -1.5 0.6
H 0.6 1.1 -3.6
H -0.2 0.0 -2.3
H 1.4 1.9 0.2
H 2.2 -0.7 -0.2
H 1.1 -1.7 0.6
H 2.8 -0.8 2.2
H 2.3 0.8 1.8
H 1.2 -0.3 2.7
H -2.9 0.8 0.4
H -1.7 1.8 -0.5
H -2.6 0.4 -1.3
H -2.1 -2.0 -0.2
H -0.8 -2.2 0.9
H -2.3 -1.4 1.4

Transition state (Å), 33 kcal/mol above it:
C 0.5 0.6 -2.4
N 1.1 1.5 -2.0
N 0.4 1.6 0.1
C 0.2 0.4 0.3
C 1.3 -0.5 0.9
C 1.8 -0.0 2.2
C -1.0 -0.2 -0.2
C -2.1 0.8 -0.6
C -1.4 -1.6 -0.1
H 0.4 0.3 -3.4
H -0.3 0.0 -1.6
H 1.4 1.9 0.4
H 2.1 -0.6 0.2
H 0.9 -1.5 1.1
H 2.6 -0.7 2.6
H 2.3 1.0 2.1
H 1.1 0.1 3.0
H -2.8 0.7 0.3
H -1.8 1.8 -0.7
H -2.6 0.5 -1.5
H -2.1 -1.9 -0.9
H -0.5 -2.3 -0.2
H -1.8 -1.8 0.8

Product (Å), at -23 kcal/mol:
C 1.3 1.8 -2.0
N 2.1 1.0 -2.1
N -0.4 1.4 0.7
C -0.1 0.2 0.4
C 1.2 -0.5 0.9
C 2.1 0.4 1.8
C -0.9 -0.6 -0.6
C -2.0 0.2 -1.2
C -1.6 -1.8 0.2
H 0.6 2.6 -2.1
H -0.3 -1.0 -1.3
H 0.2 1.8 1.3
H 1.7 -0.8 -0.0
H 0.9 -1.4 1.4
H 3.0 -0.2 2.1
H 2.4 1.3 1.2
H 1.6 0.7 2.7
H -2.7 0.5 -0.5
H -1.6 1.1 -1.7
H -2.5 -0.4 -2.0
H -2.2 -2.4 -0.5
H -0.8 -2.5 0.6
H -2.2 -1.5 1.0

Changing bonds at start, saddle and product (Å; atoms numbered as listed): C1–H11 1.09, 1.22, 3.34; N2–N3 1.38, 2.15, 3.74; C7–H11 2.58, 1.58, 1.09


CC/C=[NH+]/COC → CC/C=N/C[OH+]C ([1,3] hydrogen shift)

Reactant (Å):
C 0.9 0.0 0.7
N 0.3 0.5 -0.3
C 2.1 -0.7 0.8
C 1.9 -2.1 1.4
H 0.3 0.2 1.6
H 0.8 0.3 -1.2
H 2.6 -0.8 -0.2
H 2.8 -0.2 1.4
H 2.8 -2.7 1.5
H 1.5 -2.0 2.4
H 1.2 -2.7 0.8
C -0.9 1.2 -0.5
O -1.7 0.5 -1.4
C -2.9 1.1 -1.8
H -1.4 1.2 0.5
H -0.7 2.2 -0.8
H -2.6 2.1 -2.2
H -3.5 1.2 -0.9
H -3.3 0.5 -2.5

Transition state (Å), 35 kcal/mol above it:
C 0.7 0.0 0.9
N -0.2 0.1 -0.0
C 2.0 -0.6 0.6
C 2.2 -1.8 1.5
H 0.5 0.3 1.9
H -0.7 -0.0 -1.3
H 2.1 -0.9 -0.4
H 2.8 0.1 0.8
H 3.2 -2.3 1.4
H 2.2 -1.6 2.6
H 1.5 -2.6 1.3
C -1.5 0.7 0.1
O -1.8 0.3 -1.3
C -2.3 1.4 -2.2
H -2.1 0.2 0.8
H -1.5 1.8 0.2
H -1.6 2.2 -2.2
H -3.3 1.7 -1.9
H -2.4 0.9 -3.2

Product (Å), at +26 kcal/mol:
C 0.8 -0.1 0.8
N 0.2 0.2 -0.2
C 2.1 -0.7 0.8
C 2.2 -1.9 1.8
H 0.4 0.2 1.8
H -0.9 0.1 -2.0
H 2.4 -1.0 -0.2
H 2.9 0.0 1.2
H 3.2 -2.3 1.8
H 1.9 -1.6 2.8
H 1.5 -2.7 1.4
C -1.1 0.8 -0.2
O -1.7 0.4 -1.5
C -2.6 1.4 -2.2
H -1.8 0.4 0.6
H -1.0 1.9 -0.2
H -2.0 2.3 -2.4
H -3.4 1.5 -1.5
H -2.9 0.9 -3.1

Changing bonds at start, saddle and product (Å; atoms numbered as listed): N2–H6 1.02, 1.36, 2.09; H6–O13 2.48, 1.19, 0.98


C=[N+]([O-])[O-].O=C=NCOC(F)(F)F → C=[N+]([O-])O/C([O-])=N\COC(F)(F)F (addition)

Reactant (Å):
C -0.4 -0.8 -0.1
N -1.3 -0.0 -0.8
C -1.2 1.2 -1.0
O -1.4 2.3 -1.3
O -0.7 -2.2 -0.5
C -1.5 -2.9 0.3
F -1.7 -4.1 -0.2
F -1.1 -3.0 1.5
F -2.7 -2.3 0.3
H -0.4 -0.7 0.9
H 0.6 -0.6 -0.5
C 2.5 2.7 0.4
N 1.6 1.8 0.1
O 0.7 1.5 0.9
O 1.6 1.2 -1.1
H 2.5 3.2 1.3
H 3.3 2.9 -0.4

Transition state (Å), 4 kcal/mol above it:
C -0.6 -0.8 0.4
N -1.2 0.2 -0.3
C -0.6 1.2 -0.8
O -0.7 2.3 -1.3
O -0.5 -2.1 -0.4
C -1.4 -3.0 -0.1
F -1.3 -4.0 -1.0
F -1.3 -3.5 1.1
F -2.7 -2.5 -0.2
H -1.2 -1.1 1.3
H 0.4 -0.6 0.7
C 2.3 2.9 -0.2
N 1.7 1.9 0.3
O 1.5 1.7 1.5
O 1.2 0.9 -0.6
H 2.6 3.6 0.5
H 2.3 3.0 -1.3

Product (Å), at +1 kcal/mol:
C -0.9 -0.8 0.8
N -1.4 0.4 0.3
C -0.6 1.3 0.1
O -0.7 2.5 -0.2
O -0.4 -1.7 -0.3
C -1.1 -2.7 -0.6
F -0.5 -3.4 -1.6
F -1.3 -3.7 0.4
F -2.3 -2.4 -1.0
H -1.8 -1.4 1.2
H -0.1 -0.8 1.5
C 2.2 2.4 -0.7
N 1.7 2.0 0.4
O 2.1 2.3 1.6
O 0.9 0.9 0.3
H 2.9 3.2 -0.7
H 1.7 2.0 -1.6

Bond lengths, start to saddle to product (Å; atoms in order): C3–O15 2.81, 1.86, 1.52